Calculated reactions (gas phase, electronic energies; products apart; closed-shell steps only; machine-learned potential)

O=C1C[C@@:2]2([CH3:1])C[C@H:4]2C1=[S:3]>>O=C1C[C:2](=[CH2:1])C[CH:4]=C1[SH:3]
broken C1–H5, C2–C4; formed S3–H5
activation energy 46 ± 1 kcal/mol   ΔE = -11 ± 1 kcal/mol

O=C1C[C@@:2]2([CH3:1])C[C@H:3]2C1=S>>O=C1C[C:2](=[CH2:1])C[CH2:3]C1=S
broken C1–H4, C2–C3; formed C3–H4
activation energy 69 ± 2 kcal/mol   ΔE = -1 ± 1 kcal/mol

C[C@]12C[C@H]1C(=S)C(=[O:2])[CH2:1]2>>C[C@]12C[C@H]1C(=S)C([OH:2])=[CH:1]2
broken C1–H3; formed O2–H3
activation energy 75 ± 1 kcal/mol   ΔE = 0 ± 1 kcal/mol

C[C@]12C[C@H]1[C:3](=[S:4])[C:2](=O)[CH2:1]2>>CC12CC1[CH:3]1[C:2]3([O-])[CH:1]2[S+:4]31
broken C1–H5; formed C1–S4, C2–S4, C3–H5
activation energy 79 ± 1 kcal/mol   ΔE = 15 ± 1 kcal/mol

C[C@@]12CC(=[O:1])[C:2](=S)[C@@H:3]1[CH2:4]2>>CC1(CC([OH:1])=[C:2]=S)[CH:3]=[CH:4]1
broken C2–C3, C4–H5; formed O1–H5
activation energy 92 ± 1 kcal/mol   ΔE = 67 ± 1 kcal/mol

C[C@@:1]12CC(=O)C(=S)[C@@H:2]1[CH2:3]2>>C[C:1]1=[C:2]([CH3:3])C(=S)C(=O)C1
broken C1–C3, C2–H4; formed C3–H4
activation energy 97 ± 2 kcal/mol   ΔE = -16 ± 1 kcal/mol

---

CC(N)/[C:1](=N/[NH2:3])[F:2]>>CC(N)[C:1]#[N+][NH-:3].[FH:2]
broken C1–F2, N3–H4; formed F2–H4
activation energy 47 ± 1 kcal/mol   ΔE = 41 ± 1 kcal/mol

N/N=C(\F)[CH:2]([CH3:1])[NH2:3]>>N/N=C(\F)[CH:2]=[CH2:1].[NH3:3]
broken C1–H4, C2–N3; formed N3–H4
activation energy 71 ± 1 kcal/mol   ΔE = 14 ± 1 kcal/mol

C[CH:1](N)/C(F)=[N:2]/N>>C/[C:1](N)=C(/F)[NH:2]N
broken C1–H3; formed N2–H3
activation energy 74 ± 1 kcal/mol   ΔE = 13 ± 1 kcal/mol

---

CO[C@@H](C)[C@@H:1]1[NH:2][C@H:3]1C>>COC(C)[CH2:1]/[N:2]=[CH:3]/C
broken C1–C3, N2–H4; formed C1–H4
activation energy 70 ± 1 kcal/mol   ΔE = -10 ± 1 kcal/mol

---

C=C(C)C=[C:1]=CN[CH3:2]>>C=C(C)/C=[CH:1]/[CH-][NH+]=[CH2:2]
broken C2–H3; formed C1–H3
activation energy 37 ± 1 kcal/mol   ΔE = 6 ± 1 kcal/mol

C=C(C)C=[C:1]=C[NH:2]C>>C=C(C)/C=[CH:1]/C=[N:2]/C
broken N2–H3; formed C1–H3
activation energy 51 ± 1 kcal/mol   ΔE = -22 ± 1 kcal/mol

C[C:2](C=[C:3]=C[NH:4]C)=[CH2:1]>>C[C:2]1([CH3:1])C=[C:3]1/C=[N:4]/C
broken N4–H5; formed C1–H5, C2–C3
activation energy 51 ± 1 kcal/mol   ΔE = 16 ± 1 kcal/mol

CC(C=[C:2]=C[NH:3]C)=[CH2:1]>>CC(=C[C:2]1=C[N:3]1C)[CH3:1]
broken N3–H4; formed C1–H4, C2–N3
activation energy 59 ± 1 kcal/mol   ΔE = 33 ± 1 kcal/mol

CN[CH:4]=C=[CH:3][C:2](C)=[CH2:1]>>CN[CH2:4]C#[CH:3].C[C:2]#[CH:1]
broken C1–H5, C2–C3; formed C4–H5
activation energy 78 ± 1 kcal/mol   ΔE = 44 ± 1 kcal/mol

---

C[O:1][C:2]1(C)CCC[CH2:3]1>>C[C:2]1=[CH:3]CCC1.C[OH:1]
broken O1–C2, C3–H4; formed O1–H4
activation energy 65 ± 1 kcal/mol   ΔE = 15 ± 1 kcal/mol

C[O:1][C:2]1([CH3:3])CCCC1>>C1CC[C:2](=[CH2:3])C1.C[OH:1]
broken O1–C2, C3–H4; formed O1–H4
activation energy 70 ± 1 kcal/mol   ΔE = 18 ± 1 kcal/mol

C[C:3]1([O:2][CH3:1])CCCC1>>C[CH:3]1CCCC1.[CH2:1]=[O:2]
broken C1–H4, O2–C3; formed C3–H4
activation energy 87 ± 2 kcal/mol   ΔE = 13 ± 1 kcal/mol

CO[C:1]1([CH3:2])CCC[CH2:3]1>>CO[C:1]1=[CH:3]CCC1.[CH4:2]
broken C1–C2, C3–H4; formed C2–H4
activation energy 112 ± 1 kcal/mol   ΔE = 16 ± 1 kcal/mol

---

O=C(Cl)[C@@:1]1(F)[C@@H]2[C@H:3]([O:2]1)[O:4]2>>O=C(Cl)[C@:1]1(F)[C@H]([CH:3]=[O:2])[O:4]1
broken C1–O2, C3–O4; formed C1–O4
activation energy 48 ± 1 kcal/mol   ΔE = -19 ± 1 kcal/mol

O=C(Cl)[C@@]1(F)O[C@H:1]2[O:2][C@@H:3]12>>O=C(Cl)C1(F)O[C:1](=[O:2])[CH2:3]1
broken C1–H4, O2–C3; formed C3–H4
activation energy 56 ± 2 kcal/mol   ΔE = -51 ± 1 kcal/mol

O=C(Cl)[C@@]1(F)O[C@H:1]2O[C@@H:2]12>>O=C(Cl)C1(F)O[C:1]O[CH2:2]1
broken C1–C2, C1–H3; formed C2–H3
activation energy 57 ± 1 kcal/mol   ΔE = -12 ± 1 kcal/mol

---

CC1=N[C@@H:1](C)[C@@H:2]1C(C)(C)S>>CC(/N=[CH:1]/C)=[CH:2]\C(C)(C)S
broken C1–C2
activation energy 34 ± 1 kcal/mol   ΔE = 1 ± 1 kcal/mol

C[C@H]1[C@H](C(C)(C)[SH:3])[C:1](C)=[N:2]1>>C[C@H]1[C@@H]2C(C)(C)[S:3][C@:1]2(C)[NH:2]1
broken S3–H4; formed C1–S3, N2–H4
activation energy 36 ± 1 kcal/mol   ΔE = 1 ± 1 kcal/mol

---

CC1CC/C1=[C:1](\[NH2:2])[Br:3]>>CC1CCC1=[C:1]=[NH:2].[BrH:3]
broken C1–Br3, N2–H4; formed Br3–H4
activation energy 35 ± 1 kcal/mol   ΔE = 26 ± 1 kcal/mol

CC1CC/[C:1]1=C(/Br)[NH2:2]>>C[C@@H]1CC[C@@H:1]1C(Br)=[NH:2]
broken N2–H3; formed C1–H3
activation energy 66 ± 1 kcal/mol   ΔE = -9 ± 1 kcal/mol

N/C(Br)=[C:3]1\CC[CH:2]1[CH3:1]>>NC(Br)=[C:3]1CC[CH2:2][CH2:1]1
broken C1–H4, C2–C3; formed C1–C3, C2–H4
activation energy 123 ± 1 kcal/mol   ΔE = -20 ± 1 kcal/mol

---

NC[CH:1]1C=C[C:2]1=O>>NC/[CH:1]=C/C=[C:2]=O
broken C1–C2
activation energy 29 ± 1 kcal/mol   ΔE = -3 ± 1 kcal/mol

O=C1[CH:3]([CH2:2][NH2:1])C=[CH:4]1>>O=C1[CH:3]=C[CH2:4]1.[NH:1]=[CH2:2]
broken N1–H5, C2–C3; formed C4–H5
activation energy 54 ± 1 kcal/mol   ΔE = 23 ± 1 kcal/mol

O=C1C(C[NH2:1])[CH:2]=[CH:3]1>>O=C1[C@H]2C[NH:1][C@H:2]2[CH2:3]1
broken N1–H4; formed N1–C2, C3–H4
activation energy 58 ± 1 kcal/mol   ΔE = 9 ± 1 kcal/mol

O=[C:3]1C(C[NH2:1])C=[CH:2]1>>O=[C:3]1C(C=[CH2:2])C[NH:1]1
broken N1–H4, C2–C3; formed N1–C3, C2–H4
activation energy 70 ± 1 kcal/mol   ΔE = -15 ± 1 kcal/mol

---

S=[C:2]=C1OC=CC/C1=N/[CH3:1]>>S=[CH:2]C1=C(N=[CH2:1])CC=CO1
broken C1–H3; formed C2–H3
activation energy 17 ± 1 kcal/mol   ΔE = -12 ± 1 kcal/mol

C/N=C1/[CH2:1]C=CO[C:2]1=C=S>>C[N-]C1=[CH:1]C=CO[CH:2]1C#[S+]
broken C1–H3; formed C2–H3
activation energy 74 ± 2 kcal/mol   ΔE = 35 ± 2 kcal/mol

C/[N:1]=[C:2]1/C[CH:3]=[CH:4]OC1=C=S>>C[N:1]1[C@:2]23C[C@@H:3]2[C@H:4]1OC3=C=S
formed N1–C4, C2–C3
activation energy 88 ± 2 kcal/mol   ΔE = 66 ± 1 kcal/mol

---

C[N:1](C(CO)=[O:2])[C:3]1=[CH:4][NH:5]1>>C/[N+:1](=C(\CO)[OH:2])[CH-:4][C:3]#[N:5]
broken N1–C3, C4–N5, N5–H6; formed N1–C4, O2–H6
activation energy 53 ± 2 kcal/mol   ΔE = -24 ± 1 kcal/mol

O=C(CO)[N:2](C1=C[NH:3]1)[CH3:1]>>O=C(CO)/[N:2]=C1C=[N:3]\1.[CH4:1]
broken C1–N2, N3–H4; formed C1–H4
activation energy 68 ± 2 kcal/mol   ΔE = -7 ± 1 kcal/mol

C[N:1](C1=C[NH:3]1)[C:2](=O)CO>>C/[N:1]=C1C=[N:3]/1.O=[CH:2]CO
broken N1–C2, N3–H4; formed C2–H4
activation energy 69 ± 2 kcal/mol   ΔE = 12 ± 1 kcal/mol

---

C[C@@H]1CCC(=O)[C@@H:1]2NN1[CH2:2]2>>CC1CCC([O-])=[CH:1]N[N+]1=[CH2:2]
broken C1–C2
activation energy 46 ± 2 kcal/mol   ΔE = 36 ± 2 kcal/mol